Calculated start, saddle point and product (gas phase, no zero-point energy; machine-learned potential, ±0.5 kcal/mol)

CCC=C=C(C=O)CC → CC/C(=C/O)C1=CC1C

Start (Å)
C 2.00 2.98 0.67
C 0.87 2.43 -0.20
C 1.06 0.96 -0.48
C 0.23 0.03 -0.10
C -0.60 -0.89 0.33
C -0.41 -1.47 1.68
O 0.50 -1.22 2.44
C -1.74 -1.43 -0.50
C -1.42 -2.81 -1.08
H 1.87 4.04 0.85
H 2.97 2.83 0.19
H 2.02 2.47 1.63
H 0.85 2.97 -1.15
H -0.09 2.58 0.28
H 1.97 0.66 -0.99
H -1.21 -2.18 1.98
H -2.63 -1.50 0.14
H -1.97 -0.74 -1.30
H -0.56 -2.75 -1.74
H -1.19 -3.52 -0.29
H -2.27 -3.20 -1.64

Saddle point (Å), 57.4 kcal/mol above the start
C 2.15 2.11 0.88
C 0.92 1.80 0.04
C 1.21 0.76 -1.03
C 0.29 0.13 -0.39
C -0.78 -0.52 0.21
C -1.02 -0.12 1.52
O -0.30 0.73 2.13
C -1.72 -1.37 -0.59
C -1.09 -2.65 -1.13
H 1.90 2.80 1.68
H 2.94 2.55 0.27
H 2.53 1.20 1.34
H 0.37 2.66 -0.34
H 0.25 1.34 1.05
H 2.00 0.61 -1.73
H -1.93 -0.49 2.01
H -2.57 -1.62 0.05
H -2.13 -0.79 -1.43
H -0.25 -2.41 -1.78
H -0.71 -3.26 -0.31
H -1.80 -3.23 -1.70

Product (Å), +20.4 kcal/mol from the start
C 2.27 1.55 0.60
C 1.04 1.71 -0.27
C 0.81 0.82 -1.45
C 0.04 0.58 -0.42
C -1.00 -0.17 0.23
C -1.40 0.18 1.46
O -0.93 1.21 2.20
C -1.61 -1.34 -0.49
C -0.61 -2.47 -0.73
H 2.10 1.90 1.62
H 3.11 2.13 0.20
H 2.57 0.51 0.65
H 0.67 2.73 -0.33
H -0.25 1.65 1.68
H 1.13 0.57 -2.44
H -2.18 -0.37 1.99
H -2.45 -1.71 0.09
H -2.01 -1.00 -1.45
H 0.23 -2.12 -1.33
H -0.21 -2.84 0.21
H -1.08 -3.30 -1.26

Changing bonds at start, saddle and product (Å; atoms numbered as listed): C2-H14 1.09, 1.30, 2.33; C2-C4 2.48, 1.84, 1.52; O7-H14 4.41, 1.36, 0.96


C[C@@]1([SiH3])C[C@@H](N)NO1 → CC(=O)CC(N)N[SiH3]

Start (Å)
C -1.20 -0.36 1.70
C -0.62 -0.25 0.30
Si -1.92 -0.48 -1.07
C 0.23 1.01 0.07
C 1.44 0.47 -0.74
N 2.71 0.44 -0.03
N 1.00 -0.89 -1.07
O 0.36 -1.30 0.17
H -1.89 0.46 1.88
H -1.74 -1.29 1.83
H -0.40 -0.31 2.44
H -2.15 -1.92 -1.29
H -3.19 0.14 -0.60
H -1.55 0.20 -2.32
H -0.30 1.80 -0.46
H 0.58 1.42 1.02
H 1.59 1.02 -1.67
H 2.58 0.08 0.91
H 3.11 1.37 0.05
H 1.81 -1.49 -1.11

Saddle point (Å), 47.7 kcal/mol above the start
C -1.37 0.16 1.76
C -0.54 -0.17 0.52
Si -1.80 -0.70 -0.89
C 0.37 0.97 0.05
C 1.47 0.38 -0.87
N 2.71 0.02 -0.20
N 0.92 -0.74 -1.56
O 0.17 -1.31 0.68
H -1.99 1.04 1.58
H -2.01 -0.67 2.04
H -0.69 0.38 2.59
H -1.58 -2.07 -1.36
H -3.14 -0.63 -0.25
H -1.76 0.29 -1.97
H -0.21 1.74 -0.46
H 0.85 1.43 0.92
H 1.71 1.13 -1.63
H 2.49 -0.58 0.59
H 3.18 0.85 0.16
H 1.68 -1.41 -1.71

Product (Å), -53.9 kcal/mol from the start
C -1.46 0.62 2.07
C -0.23 0.03 1.45
Si -1.11 -0.64 -2.01
C 0.41 0.85 0.34
C 1.27 0.08 -0.66
N 2.40 -0.63 -0.10
N 0.46 -0.88 -1.38
O 0.24 -1.02 1.83
H -2.28 0.58 1.35
H -1.73 0.07 2.96
H -1.30 1.67 2.32
H -1.42 -1.81 -2.84
H -2.11 -0.51 -0.93
H -1.24 0.59 -2.83
H -0.38 1.41 -0.18
H 1.03 1.61 0.82
H 1.69 0.83 -1.35
H 2.09 -1.17 0.70
H 3.11 0.02 0.22
H 1.03 -1.60 -1.79

Bond lengths, start to saddle to product (Å; atoms in order): C2-Si3 1.91, 1.96, 3.63; N7-O8 1.45, 2.43, 3.22; Si3-N7 2.95, 2.80, 1.71